Partners for C=C/C=C\O: lowest computed barriers found (gas phase, electronic energies; reactants and products apart; machine-learned potential)

methylborane: CBC(C)/C=C\O, barrier -3.1 ± 0.5 kcal/mol, ΔE -32.2 ± 0.5 kcal/mol
phosphaethene: OC1C=CCPC1, barrier 10.3 ± 0.5 kcal/mol, ΔE -44.1 ± 0.5 kcal/mol
hydrogen bromide: Br.C/C=C/C=O, barrier 14.2 ± 0.4 kcal/mol, ΔE -9.8 ± 0.4 kcal/mol
isoprene: CC1=CCCC(/C=C\O)C1, barrier 21.9 ± 0.4 kcal/mol, ΔE -40.3 ± 0.4 kcal/mol
2-methoxybutadiene: C=C(OC)[C@H]1CCC=C[C@H]1O, barrier 24.6 ± 0.5 kcal/mol, ΔE -39.1 ± 0.4 kcal/mol
aniline: NC1=CC(C/C=C/C=O)C=CC1, barrier 33.5 ± 0.8 kcal/mol, ΔE 1.3 ± 0.8 kcal/mol
phenol: C=C[C@H](C=O)[C@]1(O)C=CC=CC1, barrier 42.0 ± 0.5 kcal/mol, ΔE 6.9 ± 0.5 kcal/mol